OB(O)[SiH2]Cl with 6 partners: lowest calculated barriers found (gas phase, electronic energies; reactants and products apart; closed-shell steps only; ±1.9 kJ/mol)

| partner | products | barrier (kJ/mol) | reaction energy (kJ/mol) |
|---|---|---|---|
| hydrazine | NN[SiH2]Cl.OBO | 197 | -87 |
| hydrogen bromide | O[B-]([OH2+])(Br)[SiH2]Cl | 85 | +18 |
| ammonia | N[SiH](Cl)B(O)O.[H][H] | 182 | -55 |
| hydrogen cyanide | OB(O)[SiH2]/N=C\Cl | 126 | +27 |
| nitrone | CN(CCl)O[SiH2]B(O)O | 34 | -44 |
| silane | O[BH-]([OH+][SiH3])[SiH2]Cl | 115 | +29 |